CCC(C)=N with 8 partners: lowest calculated barriers found (gas phase, electronic energies; relative to separate molecules; from a machine-learned potential, ±0.6 kcal/mol)

| partner | products | barrier (kcal/mol) | reaction energy (kcal/mol) |
|---|---|---|---|
| 2-methoxybutadiene | CCC1(C)CC(OC)=CCN1 | 29.6 | -28.6 |
| methylamine | CCC(C)(N)NC | 41.5 | -12.9 |
| dimethylamine | CCC(C)(N)N(C)C | 41.3 | -12.6 |
| formaldehyde oxide | CCC1(C)NCOO1 | -6.5 | -59.9 |
| methylenetrimethylphosphorane | C=C(CC)NP(C)(C)(C)C | 19.2 | -6.2 |
| phosphaethene | C=C(CC)NPC | 19.9 | -27.9 |
| pyridine | CC[C@@]1(C)N[C@H]2C=C[C@@H]1C=N2 | 35.3 | 10.2 |
| diazomethane | CCC1(C)CN=NN1 | 18.9 | -23.4 |